Computed reactions and their energies (electronic energies, gas phase; relative to separate molecules; products in contact; from a machine-learned potential, ±3 kJ/mol)

CO/C=C\[OH:1].C[S+](C)[CH2-:2] → CO/C=C\[O-:1].C[S+](C)[CH3:2] (hydrogen transfer between molecules): broken O1-H3; formed H3-C2; energy change -35 kJ/mol

---

C1CC(=[NH:2])NN1.CCN=[C:1]=S → CC/N=[C:1](/[S-])[NH:2]C1=[NH+]NCC1 (addition): formed C1-N2; energy change 49 kJ/mol